[R]c1ccc[nH]1 with dimethylborane (addition): computed barriers for 9 substituents R (electronic energies, gas phase; relative to separate molecules; lowest routes found; ±0.03 eV)

R = bromo: Brc1ccc[nH]1.CBC → CB(C)[C@H]1C=C[C@H](Br)N1

R,barrier / eV,reaction energy / eV
fluoro,1.18,-0.69
acetoxy,1.28,-0.58
methyl,1.32,-0.11
chloro,1.38,-0.53
bromo,1.40,-0.64
2-thienyl,1.43,-0.03
mercapto,1.45,-0.18
methylthio,1.46,-0.20
methylsulfinyl,1.62,-0.26